[R]CC=NO (loss of bromomethane): calculated barriers for 7 substituents R (gas phase, no zero-point energy; products apart; closed-shell steps only; lowest routes found)

R = bromo: O/N=C\CBr → C#[N+][O-].CBr

barrier, reaction energy (kJ/mol)
R = bromo, 340 ± 2, +134 ± 2
R = trifluoromethoxy, 353 ± 3, +137 ± 3
R = methyl, 342 ± 2, +138 ± 1
R = silyl, 335 ± 2, +137 ± 1
R = tert-butyl, 340 ± 2, +138 ± 2
R = H, 336 ± 1, +132 ± 1
R = difluoromethyl, 336 ± 2, +131 ± 2